Isomers, calculated energies in kcal/mol (electronic energies, gas phase; best shapes found)

CC(=S)/N=C/C#N  0.0
CC(=S)N=C=C=N  42.3 ± 0.5
C=C([S-])/N=C/C#[NH+]  65.3 ± 2.1

---

C=C/C=C(/F)CC  0.0
C/C=C\C(F)=C\C  0.1 ± 0.5
C=C/C(F)=C\CC  1.8 ± 0.5
C[C@H]1C(F)=C[C@H]1C  9.8 ± 0.5